Calculated relative energies of isomers, kcal/mol (gas phase, electronic energies; best shapes found; machine-learned potential, ±0.6 kcal/mol)

N#CCC(=O)CC=O < N#CCC(=O)/C=C/O < N#C/C=C(O)/C=C\O < N#CC/C(O)=C\C=O < N#C/C=C(O)\C=C/O < N#CCC(O)=C=CO
0.0, 2.6, 2.8, 4.8, 5.6, 30.8